Computed reactions and their energies (gas phase, electronic energies; products apart; closed-shell steps only; from a machine-learned potential, ±0.6 kcal/mol)

# C[C@@]1(Cl)S[C@@H](N)C1=O
- CC(S)(Cl)C(=O)C=N: ΔE = 7.2 kcal/mol
- CC(Cl)=C=O.NC=S: ΔE = 25.2 kcal/mol
- C=C(Cl)C(=O)C(N)S: ΔE = 7.8 kcal/mol

---

# C[C@@H]1CNC[C@H](C)[C@H]1Cl
- CC1=CC(C)CNC1.Cl: ΔE = 19.5 kcal/mol
- C[C-]1C[NH2+]C[C@@H](C)[C@@H]1Cl: ΔE = 71.0 kcal/mol
- C=NC[C@@H](C)[C@H](Cl)CC: ΔE = 17.0 kcal/mol